Computed reactions and their energies (gas phase, no zero-point energy; products apart; from a machine-learned potential, ±0.03 eV)

Start: COC(C)N(C)NCN

| product | reaction energy (eV) | kind |
|---|---|---|
| C=NN(C)C(C)OC.N | +0.34 | loss of ammonia |